Calculated relative energies of isomers, kcal/mol (gas phase, electronic energies; best shapes found; machine-learned potential)

isomer,energy
N[C@H]1CC[C@H]2C[C@H]2OS1,0.0
CC[C@H]1C[C@H]1OSC=N,15.1 ± 0.6
N[C@H]1CC[C@H]2C[C@H]2[O+]1[S-],32.9 ± 0.6

isomer,energy
CC1=COPCC1(C)C,0.0
C=C(C)C(C)(C)CP=O,6.0 ± 0.6
CC(C=O)C(C)(C)C=P,24.3 ± 0.6

isomer,energy
O=C1CCC(=CO)CC1,0.0
CCC1(C=O)CCC1=O,13.2 ± 0.4
O=C[C@@]12CC[C@]1(O)CC2,30.4 ± 0.4

isomer,energy
O=C(O)C1=NNCS/C1=C\F,0.0
[O-]/C(O)=C1/[NH+]=NCS/C1=C\F,7.8 ± 0.8
C=N/N=C(C(=O)O)\C(S)=C\F,19.3 ± 0.8
C=N/N=C(/C(=O)O)C(=S)CF,19.9 ± 0.8
O=C(O)C1=NN2CSC12CF,30.2 ± 0.8

isomer,energy
C=C1C[C@H](N)[C@H](O)S1,0.0
N[C@H]1CC(=S)C[C@H]1O,1.4 ± 0.6
CC(=S)CC(N)C=O,9.3 ± 0.6
C=C(S)CC(N)C=O,13.7 ± 0.6
C=C(C)SC(O)C=N,22.1 ± 0.6
C=C1[CH-]C(N)C(O)[SH+]1,67.8 ± 0.6

isomer,energy
C=C(NN)N(F)F,0.0
CC1(N(F)F)NN1,0.2 ± 0.5
C/C(=[NH+]/[NH-])N(F)F,11.3 ± 0.5